Calculated reactions, lowest barriers found (electronic energies, gas phase; relative to separate molecules; closed-shell steps only; machine-learned potential)

Start: C=CC(=C)OC.CCCBr
* C/C=C(\CC(Br)CC)OC, ΔE = -23.5 ± 0.7 kcal/mol, Ea = 59.4 ± 2.1 kcal/mol
* C=C(CCCCCBr)OC, ΔE = -20.9 ± 0.7 kcal/mol, Ea = 89.2 ± 0.8 kcal/mol
* C=C(OC)[C@@H](C)[C@@H](Br)CC, ΔE = -23.1 ± 0.7 kcal/mol, Ea = 89.8 ± 0.8 kcal/mol


Start: BrCCc1cccs1.C=CC(=C)OC
* COC1=CC[C@@H]2C=C(CCBr)S[C@@H]2C1, ΔE = -22.0 ± 1.0 kcal/mol, Ea = 33.4 ± 1.0 kcal/mol
* C=C(CCC1C=CS/C1=C\CBr)OC, ΔE = -5.1 ± 1.0 kcal/mol, Ea = 47.8 ± 1.0 kcal/mol
* CO/C(C)=C\Cc1ccsc1CCBr, ΔE = -22.9 ± 1.0 kcal/mol, Ea = 70.8 ± 1.0 kcal/mol
* C=CC(=C)OCC1(CCBr)C=CCS1, ΔE = -5.0 ± 1.0 kcal/mol, Ea = 71.0 ± 1.0 kcal/mol
* C=C[C@@H](C[C@H](Br)Cc1cccs1)OC, ΔE = -18.1 ± 1.0 kcal/mol, Ea = 92.8 ± 1.0 kcal/mol


Start: C=CC(=C)OC.CC(Br)OC(F)(F)F
* CO/C(C)=C/CCC(Br)OC(F)(F)F, ΔE = -17.6 ± 1.0 kcal/mol, Ea = 57.2 ± 1.0 kcal/mol
* C/C=C(\CCC(Br)OC(F)(F)F)OC, ΔE = -18.1 ± 1.0 kcal/mol, Ea = 65.1 ± 2.2 kcal/mol
* C=C(OC)[C@@H](C)[C@](C)(Br)OC(F)(F)F, ΔE = -21.8 ± 1.0 kcal/mol, Ea = 80.7 ± 1.0 kcal/mol


Start: C=CC(=C)OC.FC(F)(F)CCBr
* CO/C(C)=C/CC(CBr)C(F)(F)F, ΔE = -20.4 ± 0.9 kcal/mol, Ea = 52.1 ± 0.9 kcal/mol


Start: C=C(C)C(C)Br.C=CC(=C)OC
* COC1=CCC[C@@](C)([C@H](C)Br)C1, ΔE = -41.9 ± 0.8 kcal/mol, Ea = 25.6 ± 0.8 kcal/mol
* C=C(C[C@@H](C)C(=C)OC)[C@H](C)Br, ΔE = -21.4 ± 0.8 kcal/mol, Ea = 37.6 ± 0.8 kcal/mol


Start: C#CCC(C)Br.C=CC(=C)OC
* C=C(OC)[C@@H](C)C=C=C[C@@H](C)Br, ΔE = -24.6 ± 0.8 kcal/mol, Ea = 35.3 ± 0.8 kcal/mol